Calculated relative energies of isomers, kcal/mol (gas phase, no zero-point energy; best shapes found; from a machine-learned potential)

O=C=C(S)C=O  0
O=CC1SC1=O  4 ± 1
O=C=C([S-])C=[OH+]  12 ± 1
O=C1OC=C1S  14 ± 1
[O-]/C=C1\C2O[S+]12  30 ± 1
O=C=C=COS  39 ± 1
O=CC([S-])=C=[OH+]  57 ± 2

---

FC1CC=NC1  0
FC1C=NCC1  2 ± 1
[C-]#[N+]CCCF  18 ± 1
C/C=N\C=C\F  21 ± 1
C=CC(F)N=C  21 ± 1
C=NCC(=C)F  23 ± 1
FC1[C]NCC1  36 ± 1

---

CC[SiH]1CCS1  0
SC1CC[SiH2]C1  13 ± 1
CC[SiH2]CC=S  25 ± 1
CC[SiH2]/C=C\S  28 ± 1
C[C@@H]1[SiH2]C[C@H]1S  29 ± 1

---

C=C1CCC=NN1  0
C=CC1CC=NN1  6 ± 1
C1=NN2CC2CC1  19 ± 1
C=CCCC=[N+]=[N-]  22 ± 1

---

CC1=N[C@@H]2O[C@H](C1)N[C@H]2S  0
C[C@H]1C[C@H](/N=C\S)OC=N1  8 ± 1
C=C(C)/N=C\C(S)NC=O  12 ± 1
CC1=N[C@@H]2O[C@H](C1)[NH2+][C@H]2[S-]  25 ± 1

---

CC/C=N/C=C=O  0
CCC1N=CC1=O  1 ± 1
CC/C=N\C=C=O  2 ± 1
CCC1=NC1C=O  10 ± 1
CCC1=NC=C1O  41 ± 1
CC[C@@H]1N2[C][C@]12O  60 ± 1